Calculated relative energies of isomers, kcal/mol (gas phase, no zero-point energy; best shapes found)

| isomer | energy |
|---|---|
| CCCCC(=O)Cl | 0.0 |
| C[C@@H]1CC[C@H](Cl)O1 | 5.3 ± 0.5 |
| CC(Cl)CCC=O | 7.7 ± 0.5 |
| C[C@@H]1C[C@H](Cl)CO1 | 11.3 ± 0.5 |
| C=CCCC(O)Cl | 18.4 ± 0.5 |
| CC(O)C/C=C\Cl | 20.2 ± 0.5 |

---

| isomer | energy |
|---|---|
| COC1=CCNC1=S | 0.0 |
| COC1=CNCC1=S | 13.9 ± 0.6 |
| C/N=C/C(=C=S)OC | 45.2 ± 0.6 |
| C=NCC(=C=S)OC | 48.5 ± 0.6 |
| COC(=C=S)C1CN1 | 55.5 ± 0.6 |
| CO[C@@]1(C=S)[C@@H]2CN21 | 66.1 ± 0.6 |

---

| isomer | energy |
|---|---|
| C/N=C/C(N)CF | 0.0 |
| CN/C=C(/N)CF | 4.3 ± 0.5 |
| CN[C@@H]1N[C@H]1CF | 16.6 ± 0.5 |
| C/N=C/C([NH3+])[CH-]F | 65.2 ± 0.5 |
| C/N=[C-]/C([NH3+])CF | 65.4 ± 0.5 |

---

| isomer | energy |
|---|---|
| C=NC/C=N/C#CC | 0.0 |
| CC1=C=NC2CN2C1 | 17.1 ± 0.6 |
| CC12C#[N+][CH-]CN1C2 | 21.3 ± 0.6 |

---

| isomer | energy |
|---|---|
| N#CC1C[SiH2]N1 | 0.0 |
| N#C/C(N)=C/[SiH3] | 12.9 ± 0.4 |
| N#CC(=N)C[SiH3] | 13.7 ± 0.4 |
| N#CC(=[NH2+])C[SiH2-] | 43.9 ± 0.5 |
| C=C([NH-])C#[N+][SiH3] | 59.1 ± 0.4 |

---

| isomer | energy |
|---|---|
| C=C1[C@H](C)CC[C@@H]1Cl | 0.0 |
| C=CC(C)/C(C)=C/Cl | 17.8 ± 0.6 |
| C[C@@H]1[C@H]2C[C@H](Cl)[C@@]12C | 26.3 ± 0.6 |

---

| isomer | energy |
|---|---|
| CC(=O)N=O | 0.0 |
| C=C(O)N=O | 1.4 ± 2.0 |
| OC1=NOC1 | 5.0 ± 2.0 |
| O=C1CN1O | 18.4 ± 2.0 |
| O/N=C1/CO1 | 19.9 ± 2.0 |
| C=C([O-])[NH+]=O | 25.2 ± 2.0 |

---

| isomer | energy |
|---|---|
| C[C@@H]1COCO[C@]1(N)Cl | 0.0 |
| CC(COCO)C(=N)Cl | 12.2 ± 0.6 |
| C/C(COCO)=C(\N)Cl | 19.1 ± 0.7 |

---

| isomer | energy |
|---|---|
| C[C@@]1(O)CCC[C@H](C#N)C1=O | 0.0 |
| C[C@]12CCC[C@H](C(=N)O1)C2=O | 0.3 ± 0.8 |
| CC1(O)CCCC(C#N)=C1O | 2.5 ± 0.8 |
| C[C@@]1(O)CCC[C@@]1(C#N)C=O | 10.1 ± 0.8 |
| CCCC(C#N)C(=O)C(C)=O | 12.4 ± 0.8 |
| CC(=O)CCCC(C#N)C=O | 13.9 ± 0.8 |

---

| isomer | energy |
|---|---|
| CC/C(O)=C(/NC=O)C(C)C | 0.0 |
| CC/C(OC=O)=C(/N)C(C)C | 7.9 ± 0.8 |
| CC(C)/C(N)=C1\CCC(O)O1 | 8.1 ± 0.8 |